Computed reactions, easiest found (gas phase, electronic energies; reactants and products apart)

reactant: C#CC12CN1S2
product: C#CC(=S)N=C
barrier: 29.6 ± 2.0 kcal/mol
reaction energy: -33.5 ± 0.4 kcal/mol

reactant: C#CC12CN1S2
product: C#CC1(S)C=N1
barrier: 54.3 ± 2.0 kcal/mol
reaction energy: -10.0 ± 0.4 kcal/mol

reactant: C#CC12CN1S2
product: C#CC(=S)C=N
barrier: 57.0 ± 2.1 kcal/mol
reaction energy: -38.0 ± 0.4 kcal/mol


reactant: C/C(C=O)=C/O.CC12[CH-][S+]1O2
product: CC1=CO[C@@H]2SO[C@]2(C)[C@@H]1O
barrier: 30.1 ± 0.8 kcal/mol
reaction energy: -17.9 ± 0.8 kcal/mol

reactant: C/C(C=O)=C/O.CC12[CH-][S+]1O2
product: CC(C=O)(C=O)C1(C)CSO1
barrier: 34.0 ± 0.8 kcal/mol
reaction energy: -16.9 ± 0.8 kcal/mol


reactant: COCC(S)Br
product: Br.COCC=S
barrier: 40.8 ± 0.4 kcal/mol
reaction energy: 19.4 ± 0.5 kcal/mol

reactant: COCC(S)Br
product: COC[CH-][SH+]Br
barrier: 43.5 ± 0.5 kcal/mol
reaction energy: 27.1 ± 0.4 kcal/mol

reactant: COCC(S)Br
product: Br.CO/C=C/S
barrier: 47.9 ± 0.4 kcal/mol
reaction energy: 16.9 ± 0.5 kcal/mol

reactant: COCC(S)Br
product: COC(S)CBr
barrier: 57.2 ± 0.5 kcal/mol
reaction energy: -4.0 ± 0.4 kcal/mol

reactant: COCC(S)Br
product: C=C(S)Br.CO
barrier: 68.5 ± 0.4 kcal/mol
reaction energy: 17.4 ± 0.4 kcal/mol

reactant: COCC(S)Br
product: COC(Br)CS
barrier: 79.6 ± 0.6 kcal/mol
reaction energy: -6.5 ± 0.4 kcal/mol

reactant: COCC(S)Br
product: COC.S=CBr
barrier: 82.4 ± 0.4 kcal/mol
reaction energy: 24.3 ± 0.4 kcal/mol


reactant: CSN1CCCOC1C
product: C=S.CC1NCCCO1
barrier: 53.2 ± 0.6 kcal/mol
reaction energy: 17.1 ± 0.6 kcal/mol

reactant: CSN1CCCOC1C
product: C=CN(CCCO)SC
barrier: 73.5 ± 0.6 kcal/mol
reaction energy: 15.7 ± 0.6 kcal/mol

reactant: CSN1CCCOC1C
product: C=CCN(SC)C(C)O
barrier: 83.3 ± 0.7 kcal/mol
reaction energy: 14.3 ± 0.6 kcal/mol

reactant: CSN1CCCOC1C
product: CCCN(SC)C(C)=O
barrier: 91.3 ± 2.1 kcal/mol
reaction energy: -17.1 ± 0.6 kcal/mol